Calculated reactions, lowest barriers found (gas phase, no zero-point energy; products apart; closed-shell steps only; machine-learned potential)

reaction, barrier, reaction energy (kcal/mol)
CC1=C(C=C=O)CCO1 >> C=C1OCC/C1=C/C=O  38.4 ± 0.5  3.0 ± 0.4
CC1=C(C=C=O)CCO1 >> C/C=C(/C=C=O)C(C)=O  70.5 ± 0.4  0.5 ± 0.4
CC[C@@H]1C[C@]1(O)[C@@H](F)C(=N)S >> CC[C@@H]1C[C@]1(O)[C@@H](F)C#N.S  64.6 ± 0.8  11.5 ± 0.8
CC[C@@H]1C[C@]1(O)[C@@H](F)C(=N)S >> CC[C@@H]1C[C@]1(O)/C(F)=C(\N)S  64.8 ± 0.8  6.2 ± 0.8
CC[C@@H]1C[C@]1(O)[C@@H](F)C(=N)S >> CC[C@H](C)C(=O)[C@@H](F)C(=N)S  70.2 ± 0.8  -17.4 ± 0.8
CC[C@@H]1C[C@]1(O)[C@@H](F)C(=N)S >> CCCCC(=O)C(F)C(=N)S  75.6 ± 0.8  -16.4 ± 0.8
CC[C@@H]1C[C@]1(O)[C@@H](F)C(=N)S >> CC[C@@H]1C=C1[C@@H](F)C(=N)S.O  84.2 ± 0.8  40.0 ± 0.8
CC[C@@H]1C[C@]1(O)[C@@H](F)C(=N)S >> CCC1=C(C(F)C(=N)S)C1.O  86.5 ± 0.8  36.0 ± 0.8
CC12CN=C1CO2 >> C=NC1=C(C)OC1  19.2 ± 0.5  -34.0 ± 0.5
CC12CN=C1CO2 >> C=C=NCC(C)=O  30.5 ± 2.1  -52.6 ± 0.5
CC12CN=C1CO2 >> C=C(C)OCC#N  32.6 ± 0.5  -61.2 ± 0.5
CO[C@@H]1[C@@H](O)OC[Si@H]1C >> CO[C@H](C=O)[Si@H](C)CO  42.7 ± 0.6  3.1 ± 0.6
CO[C@@H]1[C@@H](O)OC[Si@H]1C >> COC[SiH](C)COC=O  81.7 ± 0.6  -6.0 ± 0.6